Addition: 14 computed examples (gas phase, no zero-point energy; relative to separate molecules; closed-shell steps only; from a machine-learned potential)

reaction energy, barrier in eV
CO[C]C1=NS1.OCO | CO/C(OCO)=C1/NS1 | -2.21 ± 0.03 | 0.52 ± 0.03
C#CCC=O.N=C=C(O)CS | C=C(CC=O)C(O)(C#N)CS | -2.94 ± 0.03 | 0.76 ± 0.03
NCSC1=CN1.O/C=C\NO | NCSC1=N[C@H]1[C@H](O)CNO | -2.76 ± 0.03 | 0.96 ± 0.03
CC(=O)C(C)=O.NCC(=S)OCl | C=C(OC(S)(CN)OCl)C(C)=O | +0.08 ± 0.04 | 1.35 ± 0.04
C/C=C(/N)N=S.C/C=C(\C)O | C/C(O)=C\CC(C)/C(N)=N\S | -1.87 ± 0.09 | 1.40 ± 0.09
CC1(F)OC1=O.CN1NN1CS | CN1N(CS)N1[C@]1(O)O[C@@]1(C)F | -0.50 ± 0.04 | 1.45 ± 0.04
C=NC(C)=S.C[C@]12NN1[C@@H]2F | C/C(S)=N/C[C@]1(F)N2N[C@@]21C | -1.02 ± 0.03 | 1.54 ± 0.03
C=C(Cl)C(=O)S.CO[SiH](C)S | C=C(Cl)[C@](O)(S)S[Si@@H](C)OC | +0.11 ± 0.03 | 1.58 ± 0.03
C=CC(C)N=O.CO/C(F)=N/O | CO[C@](F)(CC[C@@H](C)N=O)N=O | -0.51 ± 0.04 | 1.62 ± 0.04
CC#CCBO.CCSC(F)=S | C=C=C(CBO)C(F)(S)SCC | -0.19 ± 0.04 | 1.69 ± 0.04
C=NCOCC.S/C=N/OCCl | CCO/C=N\CC(S)NOCCl | -1.09 ± 0.04 | 1.78 ± 0.04
CC1=NC(O)C1.FCOC[SiH3] | C[C@H]1C[C@@H](O)N1[SiH2]COCF | -1.73 ± 0.03 | 1.80 ± 0.03
NC(=O)ONO.S=c1occn1Cl | NC(=O)ONOC1CN(Cl)C(=S)O1 | -0.75 ± 0.04 | 2.22 ± 0.04
C=C[SiH](C)S.CNSSC | CSSN(C)[C@H](C)[Si@@H](C)S | -0.89 ± 0.03 | 2.35 ± 0.03